Computed reactions and barriers (gas phase, electronic energies; products apart; ±0.6 kcal/mol)

CO/C(C#[C:1]F)=C/[OH:2] → COC(=C=[CH:1]F)C=[O:2] ([1,5] hydrogen shift): broken O2–H3; formed C1–H3; reaction energy -22.8 kcal/mol, barrier 32.4 kcal/mol

O/C=[C:3](\C#[C:4]F)[O:2][CH3:1] → OC=[C:3]=C=[CH:4]F.[CH2:1]=[O:2] (loss of formaldehyde): broken C1–H5, O2–C3; formed C4–H5; reaction energy 6.3 kcal/mol, barrier 49.3 kcal/mol

C[O:1]/[C:2](C#[C:3]F)=C/O → C[O:1][C:3](F)=C=[C:2]=CO ([1,3] shift of a group): broken O1–C2; formed O1–C3; reaction energy -7.6 kcal/mol, barrier 57.8 kcal/mol